Isomers by computed energy, kJ/mol (electronic energies, gas phase; best shapes found; ±3 kJ/mol)

isomer,energy
C=C1/C(=C\C)SC1ON,0
CC#C[C@@]1(C)S[C@@H]1ON,50
CC#C[C@@]1(C)S[C@H]1ON,53
C=C(C#CC)C(S)ON,60
C=C=C=C(C)C(S)ON,102

isomer,energy
C[C@@H]1C[C@@](C)(C#N)C(=O)O1,0
C[C@@H]1C[C@](C)(C#N)C(=O)O1,4
CC1(C#N)CCCOC1=O,29
C=CCC(C)(C#N)C(=O)O,53
C=CCN=C=C(C)C(=O)O,150
C=CCO/C(O)=C(/C)C#N,171

isomer,energy
CC1=CCN=NC1,0
CC12CC=NN1C2,28
CC1=CCN=[NH+][CH-]1,38
C[C@@H]1C=NN2C[C@H]12,42

isomer,energy
N#CC1CSCCC1(Cl)Cl,0
C[C@@H]1SC[C@@H](C#N)C1(Cl)Cl,12
C[C@@H]1SC[C@H](Cl)[C@@]1(Cl)C#N,18
C[C@@H](Cl)[C@]1(Cl)SC[C@H]1C#N,63
C=CC(Cl)(Cl)C(C#N)CS,100
CC(SCC=C=N)=C(Cl)Cl,202

isomer,energy
CC(N)(N)C(C)(C)C=O,0
CC(C)C(N)(N)CC=O,12
CC1(C)C(O)CC1(N)N,48

isomer,energy
CC1=NC(=O)CS1,0
Cc1nc(O)cs1,4
C=C1NC(=O)CS1,12
CC(=S)N1CC1=O,188
CC(=S)/N=C1\CO1,231